Loss of ethylene, calculated barrier and reaction energy (electronic energies, gas phase; products apart; closed-shell steps only)

(barrier, reaction energy; kJ/mol)
C/C=C1/CCC(=S)CN1CC → C=C.CCC1=NCC(=S)CC1: 209 ± 3, +53 ± 3
CCN(O)C(=O)Cl → C=C.O/N=C(/O)Cl: 249 ± 2, +151 ± 2
C=C(CCC)C(O)Cl → C=C.C=C(C)C(O)Cl: 253 ± 2, +105 ± 2
CCN(O)C(=O)Cl → C=C.O/N=C(\O)Cl: 268 ± 2, +141 ± 2
C=CN1CCC(C)=C1N → C=C.CC1=CCN=C1N: 278 ± 3, +32 ± 3
CCC(=S)C1(C)CS1 → C=C.CC1(C=S)CS1: 288 ± 9, +119 ± 2
CCOC(C)(C)C(C)=C=O → C=C.CC(=C=O)C(C)(C)O: 295 ± 2, +75 ± 2
C/C=C/B[SiH2]OCC → C/C=C/B[SiH2]O.C=C: 296 ± 2, +62 ± 2
CCC(CF)C(=O)SC → C=C.CS/C(O)=C/CF: 298 ± 3, +196 ± 3
CCC(O)(C#N)CP(C)C → C=C.CP(C)CC(O)=C=N: 304 ± 3, +246 ± 3